Isomers, calculated energies in kcal/mol (gas phase, electronic energies; best shapes found; machine-learned potential)

O=C1[C@@H]2CO[C@H]1OC2 < O=CC1OC=CCO1 < O=C1[C@H]2OCC[C@@H]1O2 < O=C=CO/C=C\CO
0.0, 6.5 ± 0.4, 12.3 ± 0.4, 33.4 ± 0.4

C/C(=N/O)C(C)N(P)SN < C[C@H]1[C@H](NO)CNSN1P < C=C(NO)C(C)N(P)SN
0.0, 1.7 ± 0.7, 9.4 ± 0.7

N/C=C(\CBr)CC=O < NC1OCC/C1=C/Br < N=C/C(=C\Br)CCO
0.0, 4.4 ± 0.6, 8.9 ± 0.6

COB1CC=C(O)C1 < C=C(O)/C=C/BOC < COB1CC1C(C)=O < C=C(O)C1CB1OC < COB=C/C=C(\C)O
0.0, 18.1 ± 0.6, 22.5 ± 0.6, 38.1 ± 0.6, 44.9 ± 0.6

C/N=C1\[C@H]2C[C@H](N2)OP1C#N < C=C/C(=N\C)P(C#N)OC=N < C/N=C(\C1CC=N1)P(O)C#N < C/N=C1\[C@H]2C[C@H]3OP1C(=N)N32 < CN[C@@]12[C@H]3C[C@@H](OP1C#N)N32
0.0, 0.9 ± 0.8, 3.3 ± 0.8, 6.8 ± 0.8, 12.9 ± 0.8

C=N/C(C)=C(\N)F < CC1=NCC1(N)F < C=C1NCC1(N)F
0.0, 3.4 ± 0.5, 9.8 ± 0.5

CC(=O)C(C)(Cl)CCl < CCC(Cl)(Cl)C(C)=O < C=C(O)C(Cl)(Cl)CC < CCOC(C)=C(Cl)Cl
0.0, 2.4 ± 0.6, 14.6 ± 0.6, 27.4 ± 0.6

CC(O)C(=S)NN < CCOC(=S)NN < CC(O)/C(S)=N/N < C=CC(O)(S)NN < C[C@H]1O[C@]1(S)NN < C[C@H]1O[C@]1([S-])[NH2+]N
0.0, 0.9 ± 0.5, 6.2 ± 0.5, 23.3 ± 0.5, 30.4 ± 0.5, 46.5 ± 0.5

C=C(CC)[SiH2]SC < CCC(=S)C[SiH2]C < CCC1(SC)C[SiH2]1
0.0, 4.2 ± 0.5, 30.6 ± 0.5

C=NC1=C(O)C=NC1O < OC1=CNC2OCN=C12 < O[C@H]1C=N[C@H]2OCN=C12 < Oc1c[nH]c2c1NCO2 < OC1=CN=C2OCNC12 < OC1=C2NCOC2N=C1 < O[C@]12C=N[C@@H]3OCN1[C@@H]32 < OC1=CN=CC12NCO2
0.0, 1.3 ± 0.7, 3.2 ± 0.7, 4.4 ± 0.7, 6.2 ± 0.7, 9.1 ± 0.7, 13.5 ± 0.7, 25.2 ± 0.7